Computed activation energies (gas phase, no zero-point energy; closed-shell steps only; ±0.5 kcal/mol)

# BC(C)OCOC
→ BC(C)OC.C=O: barrier 75.6 kcal/mol  (loss of formaldehyde)


# CC[SiH2]C(=N)C[SiH3]
→ CC/[SiH]=C(\N)C[SiH3]: barrier 55.1 kcal/mol  ([1,3] hydrogen shift)
→ CC1[SiH2]CC(=N)[SiH2]1.[H][H]: barrier 81.6 kcal/mol  (loss of hydrogen)
→ CC[SiH2]C#N.C[SiH3]: barrier 92.5 kcal/mol